Computed activation energies (gas phase, electronic energies; closed-shell steps only; from a machine-learned potential)

reaction, barrier (eV)
C=C1CC[C@@H](Br)[C@@]1(C)N>>Br.C=C1CC=CC1(C)N  2.19 ± 0.03
C=C1CC[C@@H](Br)[C@@]1(C)N>>C=C1CCC(Br)C1=C.N  3.04 ± 0.03
C=C1CC[C@@H](Br)[C@@]1(C)N>>C=C1CC[C-](Br)C1(C)[NH3+]  3.36 ± 0.03
C=C1CC[C@@H](Br)[C@@]1(C)N>>C=C(N)C(=C)CCCBr  3.92 ± 0.03
C=C1CC[C@@H](Br)[C@@]1(C)N>>C=C(CCCBr)C(C)=N  4.22 ± 0.03
CCC1CSNC1(C)C>>C=CCC.CC(C)=[NH+][S-]  2.08 ± 0.03
CCC1CSNC1(C)C>>CCC(C=S)C(C)(C)N  3.08 ± 0.03
CCC1CSNC1(C)C>>C=C(C)C(CC)CSN  3.22 ± 0.03
CCC1CSNC1(C)C>>CCC(CSN)=C(C)C  3.49 ± 0.03
CCC1CSNC1(C)C>>C=C(CC)C(C)(C)NS  3.77 ± 0.03
C[C@@H]1CC[C@]1(C)[SiH3]>>C=C(C)[SiH3].C=CC  2.68 ± 0.09
C[C@@H]1CC[C@]1(C)[SiH3]>>CCCCC(C)=[SiH2]  3.01 ± 0.09
C[C@@H]1CC[C@]1(C)[SiH3]>>C=CC(C)([SiH3])CC  3.37 ± 0.09
CCC/C(N)=N\[SiH3]>>CCCC(=N)N[SiH3]  1.80 ± 0.02
CCC/C(N)=N\[SiH3]>>CC1CC(N)=N[SiH2]1.[H][H]  3.16 ± 0.02
CCC/C(N)=N\[SiH3]>>CC/C=C(\[NH3+])[N-][SiH3]  3.41 ± 0.02
CCC/C(N)=N\[SiH3]>>CCC.N=C=N[SiH3]  3.84 ± 0.02